Calculated reaction path (gas phase, no zero-point energy; machine-learned potential, ±0.02 eV)

CCC1OCS1 → C=S.CCC=O (retro-[2+2] cycloaddition)

Start (Å)
C 0.70 1.01 1.14
C 1.14 -0.30 0.52
C 0.15 -0.90 -0.45
O -0.21 0.01 -1.50
C -1.63 -0.03 -1.34
S -1.59 -1.12 0.12
H -0.21 0.89 1.72
H 0.51 1.76 0.37
H 1.47 1.40 1.80
H 1.33 -1.05 1.30
H 2.07 -0.17 -0.03
H 0.53 -1.83 -0.87
H -2.12 -0.49 -2.20
H -2.04 0.96 -1.15

Saddle point (Å), 1.46 eV above the start
C 1.28 1.17 0.96
C 1.26 -0.24 0.41
C 0.06 -0.58 -0.37
O -0.71 0.34 -0.77
C -2.03 -0.35 -1.16
S -2.44 -1.33 0.25
H 0.41 1.34 1.60
H 1.26 1.91 0.16
H 2.18 1.33 1.55
H 1.32 -0.99 1.21
H 2.12 -0.44 -0.23
H -0.11 -1.60 -0.70
H -1.79 -0.91 -2.07
H -2.70 0.48 -1.38

Product (Å), +0.22 eV from the start
C 1.85 1.36 0.60
C 1.38 -0.07 0.72
C 0.10 -0.35 -0.01
O -0.51 0.47 -0.65
C -2.92 -0.88 -1.30
S -2.85 -2.39 -0.74
H 1.10 2.05 0.98
H 2.03 1.63 -0.44
H 2.77 1.51 1.16
H 1.22 -0.36 1.76
H 2.12 -0.78 0.34
H -0.28 -1.39 0.06
H -2.64 -0.63 -2.32
H -3.26 -0.05 -0.68

Changing bonds at start, saddle and product (Å; atoms numbered as listed): C3-S6 1.84, 2.68, 3.66; O4-C5 1.42, 1.54, 2.84


CC1=C(C(C)F)C(=S)C[SiH2]C1 → C=C1C[SiH2]CC(=S)/C1=C\C.F (loss of hydrogen fluoride)

Start (Å)
C -0.29 -2.39 0.60
C -0.48 -1.04 -0.01
C 0.50 -0.12 -0.17
C 1.92 -0.41 0.26
C 2.83 0.79 0.40
F 2.51 -1.31 -0.63
C 0.18 1.15 -0.86
S 0.84 1.56 -2.29
C -0.85 1.99 -0.17
Si -2.43 0.94 -0.04
C -1.86 -0.77 -0.56
H 0.72 -2.56 0.98
H -1.00 -2.54 1.41
H -0.49 -3.15 -0.15
H 1.88 -0.93 1.22
H 2.41 1.50 1.11
H 2.97 1.28 -0.56
H 3.80 0.46 0.77
H -1.02 2.93 -0.70
H -0.52 2.20 0.85
H -3.48 1.46 -0.93
H -2.92 0.93 1.35
H -2.56 -1.54 -0.25
H -1.83 -0.79 -1.66

Saddle point (Å), 2.31 eV above the start
C -0.23 -2.17 0.75
C -0.55 -0.86 0.27
C 0.46 0.11 0.06
C 1.77 -0.32 0.27
C 2.99 0.30 -0.27
F 1.80 -2.17 -0.80
C 0.10 1.38 -0.60
S 0.77 1.91 -1.99
C -0.98 2.15 0.11
Si -2.51 1.06 0.25
C -1.88 -0.61 -0.34
H 0.42 -2.22 1.63
H -1.05 -2.86 0.79
H 0.65 -2.39 -0.11
H 1.92 -1.06 1.03
H 2.95 1.39 -0.20
H 3.05 0.06 -1.33
H 3.88 -0.08 0.23
H -1.18 3.08 -0.40
H -0.64 2.36 1.13
H -3.60 1.53 -0.63
H -3.00 0.99 1.64
H -2.57 -1.44 -0.16
H -1.76 -0.49 -1.42

Product (Å), +0.24 eV from the start
C -0.26 -1.60 1.45
C -0.44 -0.80 0.38
C 0.61 0.14 -0.10
C 1.90 -0.25 -0.16
C 3.10 0.55 -0.53
F 0.60 -3.59 -0.73
C 0.13 1.49 -0.47
S 0.64 2.30 -1.79
C -0.98 2.01 0.39
Si -2.50 0.96 -0.03
C -1.75 -0.73 -0.37
H 0.65 -1.56 2.03
H -1.04 -2.28 1.76
H 0.30 -2.90 -0.18
H 2.10 -1.28 0.12
H 2.93 1.62 -0.45
H 3.39 0.34 -1.56
H 3.94 0.27 0.10
H -1.15 3.07 0.22
H -0.75 1.83 1.45
H -3.19 1.50 -1.21
H -3.42 0.91 1.13
H -2.42 -1.54 -0.07
H -1.56 -0.83 -1.44

Bond lengths, start to saddle to product (Å; atoms in order): C1-H14 1.09, 1.25, 2.16; C4-F6 1.40, 2.14, 3.62; F6-H14 3.56, 1.35, 0.93


C=C(NN)C(N)CC → CCC(N)/C(C)=N\N ([1,3] hydrogen shift)

Start (Å)
C 1.52 0.43 -1.26
C 1.04 0.25 -0.02
N 1.86 -0.29 0.99
N 1.21 -1.24 1.83
C -0.32 0.71 0.42
N -0.71 1.89 -0.36
C -1.42 -0.35 0.26
C -1.61 -0.86 -1.16
H 2.50 0.07 -1.54
H 0.93 0.97 -1.99
H 2.73 -0.64 0.60
H 1.28 -2.17 1.44
H 1.69 -1.23 2.73
H -0.24 0.93 1.49
H -0.03 2.63 -0.23
H -1.60 2.24 -0.02
H -2.35 0.10 0.61
H -1.19 -1.17 0.94
H -0.72 -1.39 -1.51
H -1.80 -0.04 -1.84
H -2.45 -1.55 -1.20

Saddle point (Å), 2.36 eV above the start
C 1.69 0.45 -1.10
C 0.96 0.31 0.11
N 1.84 -0.16 0.99
N 1.35 -0.96 2.06
C -0.46 0.67 0.47
N -0.85 1.83 -0.33
C -1.44 -0.48 0.21
C -1.47 -0.98 -1.23
H 1.91 -0.50 -1.58
H 1.47 1.25 -1.79
H 2.66 -0.02 -0.01
H 1.08 -1.88 1.72
H 2.11 -1.08 2.71
H -0.47 0.86 1.55
H -0.24 2.61 -0.14
H -1.78 2.12 -0.06
H -2.43 -0.12 0.49
H -1.20 -1.30 0.90
H -0.52 -1.45 -1.50
H -1.64 -0.16 -1.92
H -2.26 -1.72 -1.36

Product (Å), -0.51 eV from the start
C 1.67 0.74 -1.05
C 1.03 0.32 0.24
N 1.80 -0.18 1.13
N 1.23 -0.51 2.37
C -0.46 0.53 0.44
N -0.95 1.58 -0.46
C -1.27 -0.75 0.18
C -1.07 -1.35 -1.21
H 1.16 0.31 -1.90
H 1.63 1.82 -1.17
H 2.71 0.43 -1.04
H 0.34 -0.98 2.30
H 1.89 -1.11 2.84
H -0.60 0.80 1.49
H -0.50 2.46 -0.25
H -1.94 1.72 -0.30
H -2.32 -0.51 0.33
H -1.02 -1.50 0.93
H -0.04 -1.71 -1.33
H -1.27 -0.62 -1.98
H -1.73 -2.20 -1.35

Bond lengths, start to saddle to product (Å; atoms in order): N3-H11 1.01, 1.30, 2.43; C1-H11 2.46, 1.54, 1.09